Substituent effects on [R]CC(=O)F with ozone (addition), calculated (electronic energies, gas phase; relative to separate molecules; lowest routes found; ±1.5 kcal/mol)

R = trimethylsilyl: C[Si](C)(C)CC(=O)F.O=[O+][O-] → C[Si](C)(C)C(OOO)C(=O)F

R,barrier relative to R = H / kcal/mol,reaction energy / kcal/mol
4-aminophenyl,-11.7,-42.6
ethynyl,-7.3,-37.8
methyl,-4.8,-41.7
benzyl,-4.3,-41.0
trimethylsilyl,-3.7,-38.8
fluoromethyl,-1.6,-39.1
methoxymethyl,-1.3,-41.5
H,0.0,-37.5
methylsulfonyl,+2.8,-36.9
(R = H: 31.7 kcal/mol)